Lowest calculated barriers found (gas phase, electronic energies; products apart; ±0.6 kcal/mol)

{
 "reactant": "C[C@]1(C=S)CO[C@@H]1O",
 "reactions_kcal_mol": [
  {
   "product": "C/C(=C\\S)COC=O",
   "barrier": 33.7,
   "reaction_energy": -23.4
  },
  {
   "product": "CC(C=O)(C=S)CO",
   "barrier": 40.1,
   "reaction_energy": -12.5
  },
  {
   "product": "C=C(C)C=S.O=CO",
   "barrier": 45.2,
   "reaction_energy": -14.6,
   "type": "retro-[2+2] cycloaddition"
  },
  {
   "product": "C/C(C=S)=C\\O.C=O",
   "barrier": 47.9,
   "reaction_energy": 7.2,
   "type": "retro-[2+2] cycloaddition"
  },
  {
   "product": "CC1=CSC1.O=CO",
   "barrier": 51.4,
   "reaction_energy": -9.4,
   "type": "loss of formic acid"
  }
 ]
}